Isomers, calculated energies in kcal/mol (gas phase, no zero-point energy; best shapes found; machine-learned potential, ±0.4 kcal/mol)

isomer,energy
C=CC#COCC(C)O,0.0
CC=C=C1O[C@@H]1[C@H](C)O,3.4
CC=C=C1O[C@@H]1[C@@H](C)O,3.5